Computed reactions and their energies (gas phase, no zero-point energy; reactants and products apart; closed-shell steps only; machine-learned potential)

Reactions of CC(N)(N)NN

| product | reaction energy (kJ/mol) |
|---|---|
| C/C(N)=N/N.N | 4 ± 2 |
| CC(=N)NN.N | 22 ± 2 |
| CC(N)([NH3+])[N-]N | 214 ± 2 |
| CC(=N)N.NN | 50 ± 2 |

* * *

Reactions of CC(N)C#CF.CNC#CO

| product | reaction energy (kJ/mol) |
|---|---|
| CNC(=C=O)/C(=C/F)C(C)N | -350 ± 3 |
| CN[C@H]([C]O)N[C@@H](C)C#CF | -31 ± 3 |

* * *

Reactions of C/C=N/C1=C(C)CCO1

| product | reaction energy (kJ/mol) |
|---|---|
| C/C=N/C(=O)C1(C)CC1 | 1 ± 3 |
| C/C=N/[C-]1[O+]=CCC1C | 188 ± 9 |
| CC/N=C1\OCC=C1C | -34 ± 3 |

* * *

Reactions of FC1C=CCCC1

| product | reaction energy (kJ/mol) |
|---|---|
| C1=CCCC=C1.F | 52 ± 2 |
| C=C.C=C/C=C/F | 197 ± 2 |
| C1=CCCCC=1.F | 229 ± 2 |
| F[C@H]1C[C@H]2CC[C@H]21 | 127 ± 2 |
| FCC1C=CCC1 | 25 ± 2 |
| C=CCC(F)C=C | 98 ± 2 |
| C=CCC/C=C/F | 105 ± 2 |
| CC/C=C\C=C\F | 84 ± 2 |